Isomers, calculated energies in kcal/mol (gas phase, no zero-point energy; best shapes found; machine-learned potential, ±0.4 kcal/mol)

CP(C)(=O)C1CCCO1 < CP(C)(=O)/C=C/CCO < CP1(=O)CC1CCCO < C=P(C)(O)/C=C/CCO < CP(C)(O)=C=CCCO
0.0, 6.9, 27.1, 45.1, 55.6

CC1=CC=CCC(O)O1 < CC(=O)C/C=C\CC=O < C[C@@H]1C=C[C@H](CC=O)O1 < CC(=O)C/C=C\C=C\O < C[C@@H]1C=C[C@@H](CC=O)O1 < C/C(O)=C/C=C\CC=O < C=C(O)C/C=C\CC=O < CC(=O)/C=C\C=C/CO < CC(=O)/C=C/[C@@H]1C[C@@H]1O
0.0, 3.1, 6.0, 6.2, 7.0, 8.8, 12.3, 12.8, 17.2